Easiest reactions found, calculated (gas phase, electronic energies; closed-shell steps only)

reaction, barrier, reaction energy (kJ/mol)
C=CCC(=O)N(C)Cc1ccc(N)cc1>>C=CCC(=O)N(C)CC1=CCC(=N)C=C1,336 ± 4,110 ± 4
CC(=O)OCC(=O)N(C)C>>C=C1OCC(O)(N(C)C)O1,224 ± 3,148 ± 3
CC(=O)OCC(=O)N(C)C>>CN(C)C1=COC(C)(O)O1,228 ± 3,130 ± 3
CC(=O)OCC(=O)N(C)C>>CC(=O)CN(C)C(=O)CO,347 ± 3,29 ± 3
CC(C)CN(C)C(=O)CC1CO1>>CC(C)CN(C)C(=O)/C=C\CO,246 ± 4,-38 ± 4
CC(C)CN(C)C(=O)CC1CO1>>[CH2-]/[O+]=C\CC(=O)N(C)CC(C)C,263 ± 9,188 ± 4
CC(C)CN(C)C(=O)CC1CO1>>CC(=O)CC(=O)N(C)CC(C)C,264 ± 9,-115 ± 4